Isomers, calculated energies in kJ/mol (gas phase, no zero-point energy; best shapes found; ±2 kJ/mol)

| isomer | energy |
|---|---|
| CN1CCC(Cl)C1 | 0 |
| CN1CC(CCl)C1 | 80 |
| C=[N+]([CH2-])CCCCl | 180 |
| C[NH+]1[CH-]CC(Cl)C1 | 241 |

---

| isomer | energy |
|---|---|
| C=C(C)C(=C)NC=O | 0 |
| C=C1COCN=C1C | 39 |
| C=C1COCNC1=C | 81 |
| C=NC(=C)C(=C)CO | 119 |
| C1NC2=C(CC2)CO1 | 130 |
| CC12COCN=C1C2 | 192 |

---

| isomer | energy |
|---|---|
| N#Cc1nc[nH]c1F | 0 |
| N#CC1=NCN=C1F | 48 |
| N#CC1=NC=NC1F | 86 |
| [C-]#[N+]c1nc[nH]c1F | 100 |
| N=C=C1N=CN=C1F | 107 |

---

| isomer | energy |
|---|---|
| CC1=NC[C@](C)(C#N)[C@@]1(N)F | 0 |
| C/C(=N/CC(C)C#N)C(=N)F | 73 |
| C/C=N/CC(C)(C#N)C(=N)F | 75 |